Computed reactions, easiest found (gas phase, no zero-point energy; products apart)

Reactant: O=NC#CC12CN(CO1)N2
Product: N=[N+]1COC(=C=C=N[O-])C1
Barrier: 24.8 ± 2.1 kcal/mol
Reaction energy: -1.2 ± 2.1 kcal/mol

Reactant: O=NC#CC12CN(CO1)N2
Product: C=[N+]1COC(=C=C=N[O-])N1
Barrier: 31.9 ± 2.1 kcal/mol
Reaction energy: 12.8 ± 2.1 kcal/mol

Reactant: O=NC#CC12CN(CO1)N2
Product: C1=C=C2NN(CON=1)CO2
Barrier: 54.2 ± 2.1 kcal/mol
Reaction energy: 6.6 ± 0.7 kcal/mol


Reactant: CCN(N)C(O)F
Product: CCN(N)C=O.F
Barrier: 24.8 ± 0.5 kcal/mol
Reaction energy: -3.6 ± 0.5 kcal/mol

Reactant: CCN(N)C(O)F
Product: CCNN.O=CF
Barrier: 73.1 ± 0.5 kcal/mol
Reaction energy: 11.4 ± 0.5 kcal/mol


Reactant: NC1(F)CCCSO1
Product: F.N=C1CCCSO1
Barrier: 35.7 ± 0.6 kcal/mol
Reaction energy: 18.0 ± 0.6 kcal/mol

Reactant: NC1(F)CCCSO1
Product: N=C(F)CCCSO
Barrier: 50.4 ± 0.6 kcal/mol
Reaction energy: 6.6 ± 0.6 kcal/mol

Reactant: NC1(F)CCCSO1
Product: NC(O)(F)CCC=S
Barrier: 70.7 ± 0.6 kcal/mol
Reaction energy: 0.0 ± 0.6 kcal/mol

Reactant: NC1(F)CCCSO1
Product: CCCSOC(=N)F
Barrier: 105.4 ± 0.6 kcal/mol
Reaction energy: 16.0 ± 0.6 kcal/mol


Reactant: C#CCSCO
Product: C=C=C.OC=S
Barrier: 39.6 ± 0.4 kcal/mol
Reaction energy: 6.5 ± 0.4 kcal/mol

Reactant: C#CCSCO
Product: C#CCS.C=O
Barrier: 54.5 ± 0.4 kcal/mol
Reaction energy: 20.3 ± 0.4 kcal/mol

Reactant: C#CCSCO
Product: C=C1CSCO1
Barrier: 58.3 ± 0.4 kcal/mol
Reaction energy: -26.3 ± 0.4 kcal/mol

Reactant: C#CCSCO
Product: C=C=CSCO
Barrier: 61.3 ± 0.5 kcal/mol
Reaction energy: -1.4 ± 0.4 kcal/mol

Reactant: C#CCSCO
Product: C1=COCSC1
Barrier: 75.5 ± 0.4 kcal/mol
Reaction energy: -27.3 ± 0.4 kcal/mol